Substitution at oxygen, calculated reaction energy and barrier (gas phase, no zero-point energy; reactants and products apart; closed-shell steps only; from a machine-learned potential)

(reaction energy, barrier; eV)
C=C/C=C/P(C)C.C=[N+](C)[O-] → C=C/C=C/P(C)(C)=O.C=NC: -2.87 ± 0.03, 2.51 ± 0.10
C=C/C=C/[N+](=O)[O-].CP(C)C → C=C/C=C/N=O.CP(C)(C)=O: -1.92 ± 0.03, 1.38 ± 0.03
C=C(C)[N+](=O)[O-].N → C=C(C)N=O.[NH3+][O-]: 2.43 ± 0.02, 3.49 ± 0.02
C/C=C\S.O=[N+]([O-])O → C/C=C\[SH]=O.O=NO: 0.01 ± 0.02, 2.55 ± 0.02
C=C/C=C/S(C)=O.C=[N+](C)[O-] → C=C/C=C/S(C)(=O)=O.C=NC: -1.90 ± 0.03, 1.79 ± 0.04
C=C(C)[N+](=O)[O-].P → C=C(C)N=O.O=[PH3]: -0.93 ± 0.02, 1.86 ± 0.09